Isomers by computed energy, eV (gas phase, no zero-point energy; best shapes found; machine-learned potential, ±0.03 eV)

| isomer | energy |
|---|---|
| CNC1=C(C)NC(Br)=CC1 | 0.00 |
| CN1[C@H]2CC=C(Br)N[C@]21C | 0.52 |
| CNC1(C(C)=N)CC=C1Br | 0.93 |